Easiest reactions found, calculated (gas phase, electronic energies; products apart; closed-shell steps only)

Start: C/C=C\c1ccc(F)cc1

| product | barrier (kcal/mol) | reaction energy (kcal/mol) |
|---|---|---|
| C=C/C=C1/C=CC(F)=CC1 | 52.1 ± 0.7 | 27.3 ± 0.7 |
| C=C/C=C1\C=CC(F)=CC1 | 77.0 ± 2.1 | 29.0 ± 0.7 |

Start: C/C(=C\C1CCC1)CO

| product | barrier (kcal/mol) | reaction energy (kcal/mol) |
|---|---|---|
| C=C(/C=C/CCC)CO | 62.8 ± 0.4 | -6.5 ± 0.4 |
| CC1(CC2CCC2)CO1 | 68.5 ± 0.4 | 8.8 ± 0.4 |
| C=C.C=C/C=C(\C)CO | 69.0 ± 2.0 | 18.7 ± 0.4 |

Start: CO/C(C)=C/NC(C)=O

| product | barrier (kcal/mol) | reaction energy (kcal/mol) |
|---|---|---|
| CO/C(C)=C/N=C(\C)O | 43.9 ± 0.6 | 9.4 ± 0.6 |
| C=C(O)N/C=C(\C)OC | 70.8 ± 0.7 | 26.1 ± 0.6 |
| COC1(C)CN=C(C)O1 | 72.6 ± 0.6 | -4.3 ± 0.6 |
| C=C=CNC(C)=O.CO | 80.2 ± 0.6 | 34.4 ± 0.7 |
| C=C=O.CO/C(C)=C/N | 81.4 ± 0.6 | 44.5 ± 0.6 |
| COC(C)/C=N/C(C)=O | 82.0 ± 0.7 | 9.7 ± 0.6 |
| C.CO/C(C)=C/N=C=O | 84.5 ± 0.6 | 14.4 ± 0.6 |
| CO[C@@]1(C)C=N[C@@H](C)O1 | 85.2 ± 0.7 | 6.2 ± 0.6 |

Start: CC(=O)O/C(C)=C\C(=O)O

| product | barrier (kcal/mol) | reaction energy (kcal/mol) |
|---|---|---|
| CC(=O)/C=C(/O)OC(C)=O | 22.2 ± 0.4 | 13.6 ± 0.4 |
| C=C(C)OC(C)=O.O=C=O | 67.8 ± 0.4 | -2.9 ± 0.4 |